Calculated relative energies of isomers, kJ/mol (gas phase, electronic energies; best shapes found; ±3 kJ/mol)

| isomer | energy |
|---|---|
| C=C1NCC(C)(C)N1C | 0 |
| C=C1CC(C)(CN)N1C | 79 |
| CN1[C]CCC1(C)CN | 125 |
| C=C1CN1C(C)(C)CN | 156 |
| CN1[C]CNCC1(C)C | 160 |
| C#CN(C)C(C)(C)CN | 167 |

| isomer | energy |
|---|---|
| C/C=C\C1=NNSCC1N | 0 |
| C[C@H]1C=C2[C@@H](N)CSNN21 | 86 |
| C=C(N)C1=CC(C)N1NS | 125 |